[R]C=CO with methyl vinyl ether (addition): computed barriers against R (gas phase, no zero-point energy; relative to separate molecules; lowest routes found; from a machine-learned potential)

R = methyl: C/C=C/O.C=COC → C/C=C/OC(C)OC

| R | barrier (kcal/mol) | reaction energy (kcal/mol) |
|---|---|---|
| methylthio | 36.5 ± 0.6 | -20.1 ± 0.6 |
| dihydroxyboryl | 38.5 ± 0.7 | -19.4 ± 0.7 |
| amino | 39.7 ± 0.6 | -20.4 ± 0.6 |
| cyclobutyl | 40.3 ± 0.5 | -19.2 ± 0.5 |
| methyl | 41.0 ± 0.3 | -19.1 ± 0.3 |
| aminomethyl | 43.0 ± 0.6 | -19.2 ± 0.6 |